Calculated reactions and barriers (gas phase, electronic energies; products apart; machine-learned potential, ±0.8 kcal/mol)

C=C(C)/[CH:1]=C/[O:2][CH:3](C#N)C=[CH2:4] → C=C(C)[CH:1](C=[O:2])[CH2:4]/C=[CH:3]\C#N ([3,3] sigmatropic shift): broken O2–C3; formed C1–C4; barrier 29.6 kcal/mol, ΔE = -20.5 kcal/mol

C=C(C)/C=[CH:1]/[O:2][CH:3](C#N)C=[CH2:4] → C=C(C)C=[C:1]=[O:2].N#C/[CH:3]=C/[CH3:4] (fragmentation): broken C1–H5, O2–C3; formed C4–H5; barrier 50.1 kcal/mol, ΔE = -1.6 kcal/mol